Computed reactions and barriers (gas phase, no zero-point energy; products apart; closed-shell steps only; machine-learned potential)

C[C@@]1(N)[C@]2(Cl)C[C@H:2]([C@@H:1]1C)[CH2:3]2>>C[C@@]1(N)[C@@](Cl)([CH3:3])C[CH:2]=[C:1]1C
broken C1–H4, C2–C3; formed C3–H4
Ea = 68.6 ± 2.1 kcal/mol   ΔE = -13.1 ± 0.7 kcal/mol

C[C@@H]1[C@](C)(N)[C@:3]2(Cl)[CH2:2][C@H:1]1[CH2:4]2>>C[C@H]([C@](C)(N)[C:3](Cl)=[CH2:2])[CH:1]=[CH2:4]
broken C1–C2, C3–C4
Ea = 70.3 ± 2.1 kcal/mol   ΔE = 12.4 ± 0.7 kcal/mol

C[C@@H]1[C@@H]2C[C@@](Cl)(C2)[C@:1]1([CH3:2])[NH2:3]>>C[C@@H]1[C@@H]2C[C@@](Cl)(C2)[C:1]1=[NH:3].[CH4:2]
broken C1–C2, N3–H4; formed C2–H4
Ea = 89.1 ± 2.1 kcal/mol   ΔE = 14.5 ± 0.7 kcal/mol

C[C@H]1[C@@H]2C[C@@:1](Cl)(C2)[C@@:2]1(C)[NH2:3]>>C[C@@H]([C@@H]1C[C@@H:1](Cl)C1)[C:2](C)=[NH:3]
broken C1–C2, N3–H4; formed C1–H4
Ea = 93.2 ± 0.7 kcal/mol   ΔE = 6.1 ± 0.7 kcal/mol

C/[N:1]=C(\N)[O:2][CH:3](C)[CH3:4]>>C[CH:3]=[CH2:4].C[NH:1]C(N)=[O:2]
broken O2–C3, C4–H5; formed N1–H5
Ea = 45.3 ± 0.6 kcal/mol   ΔE = 2.7 ± 0.6 kcal/mol

C/[N:1]=C(\N)[O:2][CH:3](C)C>>C[N:1](C(N)=[O:2])[CH:3](C)C
broken O2–C3; formed N1–C3
Ea = 54.0 ± 0.6 kcal/mol   ΔE = -16.9 ± 0.6 kcal/mol

C/N=[C:1](\[NH2:2])[O:3]C(C)C>>CC(C)[OH:3].CN=[C:1]=[NH:2]
broken C1–O3, N2–H4; formed O3–H4
Ea = 58.9 ± 0.6 kcal/mol   ΔE = 26.0 ± 0.6 kcal/mol

CC(C)O/C(=N/[CH3:1])[NH2:2]>>CC(C)OC(N=[CH2:1])=[NH:2].[H:3][H:4]
broken C1–H3, N2–H4; formed H3–H4
Ea = 64.3 ± 0.6 kcal/mol   ΔE = 37.7 ± 0.6 kcal/mol

C/N=C(\N)[O:1][CH:2](C)[CH3:3]>>C/N=C(\N)[OH:1].C[CH:2]=[CH2:3]
broken O1–C2, C3–H4; formed O1–H4
Ea = 65.0 ± 0.6 kcal/mol   ΔE = 17.8 ± 0.6 kcal/mol

C/[CH:1]=C(\O)[O:2][CH:3](C)[CH3:4]>>C[CH2:1]C(O)=[O:2].C[CH:3]=[CH2:4]
broken O2–C3, C4–H5; formed C1–H5
Ea = 37.1 ± 0.3 kcal/mol   ΔE = -8.0 ± 0.3 kcal/mol

C/C=[C:1](\[OH:2])[O:3]C(C)C>>CC(C)[OH:3].CC=[C:1]=[O:2]
broken C1–O3, O2–H4; formed O3–H4
Ea = 44.6 ± 0.4 kcal/mol   ΔE = 15.7 ± 0.3 kcal/mol

C/C(F)=C(F)/[CH:2]=C/[NH:1]C>>C/C(F)=C(\F)[CH2:2]/C=[N:1]/C
broken N1–H3; formed C2–H3
Ea = 63.9 ± 0.6 kcal/mol   ΔE = 2.3 ± 0.6 kcal/mol

C/C(F)=C(F)/[CH:2]=C/[NH:1]C>>C/C(F)=C(F)/[C-:2]=C/[NH2+:1]C
broken C2–H3; formed N1–H3
Ea = 70.8 ± 0.7 kcal/mol   ΔE = 63.1 ± 0.6 kcal/mol

CN/C=C/C(F)=[C:1](/[CH3:2])[F:3]>>CN/C=C/C(F)=[C:1]=[CH2:2].[FH:3]
broken C1–F3, C2–H4; formed F3–H4
Ea = 79.5 ± 0.6 kcal/mol   ΔE = 31.4 ± 0.6 kcal/mol

CN/[CH:1]=C/C(F)=C(\F)[CH3:2]>>CN[CH2:1]/C=C(\F)C(F)=[CH2:2]
broken C2–H3; formed C1–H3
Ea = 89.5 ± 0.6 kcal/mol   ΔE = 8.6 ± 0.6 kcal/mol

C/[C:3](F)=C(F)/C=[CH:2]/N[CH3:1]>>C[C@H:3](F)/C(F)=C/[C@H:2]1N[CH2:1]1
broken C1–H4; formed C1–C2, C3–H4
Ea = 101.2 ± 0.6 kcal/mol   ΔE = 12.3 ± 0.6 kcal/mol

CO[C@@]12[C@@H](C#N)[O:3][N:2]1[NH:1]2>>COC1(C(C#N)[OH:3])[N:1]=[N:2]1
broken N1–H4, N2–O3; formed O3–H4
Ea = 28.9 ± 2.1 kcal/mol   ΔE = -42.1 ± 0.6 kcal/mol

CO[C@@]12N[N:1]1[O:2][C@H]2C#N>>CO[C@@]1([C@H](C#N)[O-:2])[NH+]=[N:1]1
broken N1–O2
Ea = 35.3 ± 2.2 kcal/mol   ΔE = 29.8 ± 2.1 kcal/mol

CO[C@:1]12N[N:2]1[O:3][C@@H:4]2C#N>>CO/[C:1](N[N:2]=[O:3])=[CH:4]/C#N
broken C1–N2, O3–C4
Ea = 40.4 ± 2.1 kcal/mol   ΔE = -36.9 ± 0.6 kcal/mol

CO[C@@:1]12[C@@H](C#N)[O:4][N:3]1[NH:2]2>>CO[C@@:1]1([N:3]=[NH:2])[C@@H](C#N)[O:4]1
broken C1–N2, N3–O4; formed C1–O4
Ea = 50.6 ± 0.6 kcal/mol   ΔE = -34.0 ± 0.6 kcal/mol

NO[C:3]1(C=[O:4])C=[C:2]1[CH3:1]>>NO/[C:3](C=[C:2]=[CH2:1])=C/[OH:4]
broken C1–H5, C2–C3; formed O4–H5
Ea = 37.9 ± 0.6 kcal/mol   ΔE = -3.0 ± 0.6 kcal/mol

CC1=[CH:1][C:2]1(C=O)[O:3][NH2:4]>>CC1=[C:2](C=O)[CH2:1]1.[O:3]=[NH:4]
broken C2–O3, N4–H5; formed C1–H5
Ea = 52.1 ± 0.6 kcal/mol   ΔE = 31.0 ± 0.6 kcal/mol

C=C(CN)C(=[S:1])[NH:2]N=C(C)C>>C=C(CN)/C([SH:1])=[N:2]\N=C(C)C
broken N2–H3; formed S1–H3
Ea = 33.7 ± 0.8 kcal/mol   ΔE = 7.9 ± 0.8 kcal/mol

CC(C)=N[NH:4]C([C:2](CN)=[CH2:1])=[S:3]>>CC(C)=N/[N:4]=C1/[C:2](CN)([CH3:1])[S:3]1
broken N4–H5; formed C1–H5, C2–S3
Ea = 55.2 ± 0.8 kcal/mol   ΔE = 8.0 ± 0.8 kcal/mol

C1N=C1[CH:2]([NH2:1])[OH:3]>>C1N=C1[CH:2]=[O:3].[NH3:1]
broken N1–C2, O3–H4; formed N1–H4
Ea = 40.5 ± 0.4 kcal/mol   ΔE = 14.0 ± 0.4 kcal/mol

N[CH:1]([OH:2])[C:3]1=[N:4]C1>>C1[C:3][NH:4]1.N[CH:1]=[O:2]
broken C1–C3, O2–H5; formed N4–H5
Ea = 46.9 ± 0.4 kcal/mol   ΔE = 33.5 ± 0.4 kcal/mol

C1N=C1[CH:2]([NH2:1])[OH:3]>>C1N=C1[CH:2]=[NH:1].[OH2:3]
broken N1–H4, C2–O3; formed O3–H4
Ea = 59.1 ± 0.4 kcal/mol   ΔE = 12.7 ± 0.4 kcal/mol

N[CH:1](C1=[N:3][CH2:4]1)[OH:2]>>N[C:1](C([NH2:3])=[CH2:4])=[O:2]
broken C1–H5, O2–H6, N3–C4; formed N3–H5, N3–H6
Ea = 73.3 ± 2.0 kcal/mol   ΔE = -52.3 ± 0.4 kcal/mol